Addition: 15 computed examples (gas phase, no zero-point energy; relative to separate molecules; closed-shell steps only; machine-learned potential)

barrier, reaction energy in eV
C=CNC(C)F.O=C1NN=C1Cl | C[C@H](F)/N=C/C[C@@]1(O)NN=C1Cl | 0.45 ± 0.04 | -0.80 ± 0.04
OC/C=C/CO.S=C1CC=C1S | O/C=C/[C@H](CO)S[C@@H]1CC=C1S | 1.05 ± 0.04 | -0.82 ± 0.04
NN.O=CC(=O)O | NNC(O)C(=O)O | 1.05 ± 0.02 | -0.93 ± 0.02
F.O=COc1ccccc1 | OC(F)Oc1ccccc1 | 1.45 ± 0.03 | -0.14 ± 0.03
O=CO.OCCc1ccco1 | O=COC1(CCO)CC=CO1 | 1.50 ± 0.02 | 0.06 ± 0.02
C=CCc1ccco1.CS | C=CCC1(SC)C=CCO1 | 1.55 ± 0.03 | -0.17 ± 0.03
Brc1ccco1.Oc1ccccc1 | O=C1C=CC=C[C@H]1[C@@H]1C=CO[C@H]1Br | 1.71 ± 0.04 | 0.29 ± 0.04
Cl.N#Cc1ccc(-c2ccco2)cc1 | N#CC1=CCC(Cl)(c2ccco2)C=C1 | 2.12 ± 0.05 | 0.90 ± 0.04
BO.N#Cc1ccco1 | OBN=C=C1CC=CO1 | 2.15 ± 0.03 | -0.13 ± 0.03
C=Cc1ccco1.F | C/C=C1/OC=CC1F | 2.18 ± 0.03 | 0.24 ± 0.02
Nc1ccccc1.O=CO | NC1=CCC(OC=O)C=C1 | 2.35 ± 0.03 | 0.83 ± 0.03
CS.c1coc(-c2ccncc2)c1 | CSC1(c2ccco2)C=CN=CC1 | 2.38 ± 0.10 | 0.61 ± 0.04
CC(=O)Cc1ccco1.[SiH4] | CC(=O)CC1=CC([SiH3])CO1 | 3.01 ± 0.03 | -0.47 ± 0.03
CP(C)C.O=Cc1ccc(Cl)cc1 | CP(C)C[C@@]1(Cl)C=C[C@H](C=O)C=C1 | 3.36 ± 0.04 | 0.69 ± 0.04
C=COC.CN(C)C=O | COC(C)C(=O)N(C)C | 3.40 ± 0.09 | -0.99 ± 0.03